Computed reactant, transition state and product (electronic energies, gas phase; ±0.7 kcal/mol)

C#C/C(=N\CO)C(C)C#N → C=C=C(/N=C/O)C(C)C#N ([1,5] hydrogen shift)

Reactant (Å):
C 0.2 1.1 -2.7
C 0.1 0.6 -1.6
C 0.1 0.0 -0.3
N 0.7 0.5 0.7
C 1.5 1.7 0.5
O 1.7 2.2 1.8
C -0.7 -1.3 -0.2
C -0.7 -1.9 1.2
C -2.1 -1.0 -0.7
N -3.2 -0.9 -1.1
H 0.2 1.5 -3.7
H 1.0 2.4 -0.0
H 2.4 1.4 0.0
H 2.1 1.5 2.4
H -0.3 -2.0 -0.9
H 0.3 -2.1 1.5
H -1.3 -2.8 1.2
H -1.2 -1.1 1.9

Transition state (Å), 38.5 kcal/mol above it:
C 1.1 1.1 -2.1
C 0.2 0.3 -1.8
C -0.1 -0.0 -0.4
N 0.3 0.7 0.5
C 1.0 1.8 0.3
O 1.9 2.2 1.3
C -0.9 -1.3 -0.2
C -0.6 -1.9 1.2
C -2.3 -1.1 -0.3
N -3.5 -0.9 -0.4
H 1.5 1.8 -2.9
H 0.5 2.7 -0.1
H 1.7 1.4 -0.9
H 2.1 1.4 1.8
H -0.6 -2.0 -0.9
H 0.5 -2.1 1.3
H -1.2 -2.8 1.4
H -0.9 -1.2 2.0

Product (Å), at -13.2 kcal/mol:
C 1.8 0.6 -2.3
C 1.0 0.4 -1.3
C 0.2 0.1 -0.2
N 0.2 0.8 1.0
C 0.1 2.1 0.8
O 0.1 2.9 1.9
C -0.7 -1.2 -0.2
C -0.3 -2.1 0.9
C -2.1 -0.7 -0.0
N -3.1 -0.4 0.1
H 1.4 1.2 -3.1
H -0.1 2.6 -0.1
H 2.8 0.2 -2.4
H 0.3 2.3 2.7
H -0.6 -1.6 -1.2
H 0.7 -2.5 0.7
H -0.9 -3.0 0.9
H -0.3 -1.6 1.9

Bond lengths, start to saddle to product (Å; atoms in order): C5–H13 1.10, 1.45, 4.58; C1–H13 3.55, 1.31, 1.08